Retro-[4+2] cycloaddition, calculated barrier and reaction energy (gas phase, electronic energies; products apart; closed-shell steps only)

barrier, reaction energy in kJ/mol
O=C1CC(O)N=C=N1 | C=CO.N#CN=C=O | 43 ± 2 | -9 ± 2
CNC1=C=NC(C)CN1 | C=CC.CNC(=N)C#N | 118 ± 3 | -115 ± 3
CNC1=C=NC(C)CN1 | C/C=N/C#CNC.C=N | 189 ± 3 | 104 ± 3
NC1CCOC=C1S | C=C.N/C=C(\S)C=O | 203 ± 2 | 76 ± 2
NC1CCOC=C1S | C=C.N/C=C(/S)C=O | 213 ± 2 | 75 ± 2
CC1N=C(CN)CCO1 | C=C(CN)/N=C/C.C=O | 219 ± 3 | 155 ± 3
CC1CC(Cl)=NCO1 | C=NC(=C)Cl.CC=O | 236 ± 2 | 142 ± 2
CCC1=C(C)[C@@H](C)[C@H](O)CO1 | C/C=C(\C)C(=O)CC.C=CO | 237 ± 2 | 91 ± 2
C[C@@H]1CC=CN(C)[C@H]1C | C/C=C/C.C=C/C=N/C | 247 ± 3 | 144 ± 3
CN1CCC(F)C=C1C=O | C/N=C(C=O)/C=C/F.C=C | 274 ± 3 | 202 ± 3
C=C1CON=C(NCSN)S1 | C=C=C.NSCNC(=S)N=O | 298 ± 4 | 200 ± 9
NC1=CSC(Cl)=C=C1 | C#CC(=S)Cl.C#CN | 303 ± 2 | 202 ± 2